Lowest calculated barriers found (electronic energies, gas phase; products apart, ions in contact; closed-shell steps only; ±0.5 kcal/mol)

reaction, reaction energy, barrier (kcal/mol)
C[SiH2]C(C)=C=C(C)N >> C=[SiH2].CC#CC(C)N  57.5  62.2
C[SiH2]C(C)=C=C(C)N >> C[SiH2]/C(C)=C\C(C)=N  -15.7  73.0
C[SiH2]C(C)=C=C(C)N >> C=C([NH3+])/[C-]=C(\C)[SiH2]C  60.9  77.2
C[SiH2]C(C)=C=C(C)N >> C.C[SiH2]C(C)=C=C=N  26.7  114.6
O=S([O-])CC(F)F >> [O-]/S(O)=C\C(F)F  30.1  41.7
O=S([O-])CC(F)F >> C=CF.O=S([O-])F  -2.7  44.1
O=S([O-])CC(F)F >> [O-]/S(O)=C/C(F)F  29.8  45.5
O=S([O-])CC(F)F >> C=C(F)F.[O-]SO  46.0  58.0
O=S([O-])CC(F)F >> F.[O-]S1=CC(F)O1  32.5  80.1